Computed reactions, easiest found (gas phase, electronic energies; relative to separate molecules; closed-shell steps only; from a machine-learned potential, ±0.8 kcal/mol)

reaction, barrier, reaction energy (kcal/mol)
C/C=C(\Cl)CN.CB(S)CF>>CB(CF)S[C@@H](C)[C@H](Cl)CN  56.1  -18.0
C/C=C(\Cl)CN.CB(S)CF>>CC[C@@](Cl)(CN)[C@@H](F)B(C)S  74.6  -23.3